Isomers by computed energy, kJ/mol (electronic energies, gas phase; best shapes found; machine-learned potential, ±1.5 kJ/mol)

C=C/N=C\[SiH3] < C=CN1C[SiH2]1 < C=C=NC[SiH3] < CC1=NC1[SiH3] < C=[C-][N+](=C)[SiH3]
0, 4, 14, 38, 147